Easiest reactions found, calculated (electronic energies, gas phase; products apart; ±0.6 kcal/mol)

reaction, barrier, reaction energy (kcal/mol)
CCC(O)(O)OCl>>CCC(=O)O.OCl  31.8  0.3
CCC(O)(O)OCl>>CCC(=O)OCl.O  42.5  0.7
SCOC1=CCNC=C1>>C=S.OC1=CCNC=C1  43.9  17.7
SCOC1=CCNC=C1>>SCOC1=CC=NCC1  50.7  -3.8
SCOC1=CCNC=C1>>SCOC1=C[CH-][NH+]=CC1  54.1  22.5
SCOC1=CCNC=C1>>C=C/C(=C\C=N)OCS  55.2  12.1
SCOC1=CCNC=C1>>C1=C[C@@H]2OCS[C@H]2CN1  62.8  -9.0
SCOC1=CCNC=C1>>C1=C2OCSC2CNC1  64.0  -10.2
C[C@@H]1C[C@]1(C)SCO>>C=O.CC(=S)C(C)C  46.2  8.4
C[C@@H]1C[C@]1(C)SCO>>C=O.C[C@@H]1C[C@]1(C)S  52.8  19.0
C[C@@H]1C[C@]1(C)SCO>>C=S.C[C@@H]1C[C@]1(C)O  82.5  26.4
C[C@@H]1C[C@]1(C)SCO>>C=C1CC1C.OCS  83.3  35.7
CC[C@@H]1CSS[C@@]1(N)OSBr>>CCC1CSSC1=N.OSBr  21.3  10.8
CC[C@@H]1CSS[C@@]1(N)OSBr>>CCC(CSS)C(=N)OSBr  39.6  6.6